Computed reactions and their energies (gas phase, electronic energies; reactants and products apart; closed-shell steps only; ±0.4 kcal/mol)

BO.OCCF
1. OBOCCF.[H][H]; energy change -28.3 kcal/mol
2. CCO.OBF; energy change -55.5 kcal/mol

---

FCCl.NO
1. Cl.NOCF; energy change -6.7 kcal/mol
2. F.ONCCl; energy change -11.7 kcal/mol

---

C=CCF.NO
1. ONCCCF; energy change -22.5 kcal/mol  (addition)
2. CC(CF)NO; energy change -23.2 kcal/mol  (addition)
3. NOCCCF; energy change -17.6 kcal/mol  (addition)
4. C=CCON.F; energy change -3.8 kcal/mol